[1,3] hydrogen shift, calculated (gas phase, electronic energies; closed-shell steps only; from a machine-learned potential)

reaction energy, barrier in kJ/mol
CC(=O)OCC(C)OC(C)=O>>C=C(O)OCC(C)OC(C)=O  112 ± 2  315 ± 2
CC(=O)C#COC1C=N1>>C=C(O)C#COC1C=N1  53 ± 3  291 ± 3
C/C=C/C(N)=C=NOCCC>>C/C=C/C(=N)/C=N/OCCC  -86 ± 3  289 ± 3
CC(CCC(=O)O)OC(=O)CCN>>CC(CC=C(O)O)OC(=O)CCN  90 ± 4  315 ± 4
CC(C)OC(=O)CC=O>>CC(C)O/C(O)=C/C=O  81 ± 2  260 ± 2
CCNC/C=C/F>>CC[NH2+]C/[C-]=C/F  261 ± 2  276 ± 2
C/C([SiH3])=N\CC=O>>C/C([SiH3])=N\C=C\O  13 ± 2  265 ± 2
CC(=S)C(S)Cl>>C/C(S)=C(/S)Cl  2 ± 2  236 ± 2
CC(C)OC(=O)CCF>>CC(C)O/C(O)=C/CF  104 ± 3  313 ± 3
O=c1cc(O)so1>>O=C1CC(=O)SO1  -31 ± 2  269 ± 2